[1,2] shift of a group, calculated (gas phase, electronic energies; closed-shell steps only; from a machine-learned potential)

barrier, reaction energy in kcal/mol
O=C=C1CNN1 | [O-]C1=C=[NH+]NC1 | 42.3 ± 0.4 | -9.5 ± 0.4
CC([O-])(/C=C/[SiH3])CC#N | CC(=O)C([CH-][SiH3])CC#N | 16.9 ± 0.7 | 0.9 ± 0.6
CC1=CC(CO)C#[N+][N-]1 | Cc1ccc(CO)nn1 | 35.4 ± 2.1 | -82.5 ± 2.1
C[SiH2]BC(=O)C(C)N | C[SiH2][BH-](C#[O+])C(C)N | 12.1 ± 0.6 | -19.3 ± 0.6
CCC(ON)N1C=CCO1 | CCC([NH2+][O-])N1C=CCO1 | 60.4 ± 2.1 | 14.7 ± 0.7